Calculated reactions, lowest barriers found (electronic energies, gas phase; products apart; closed-shell steps only; machine-learned potential, ±2 kJ/mol)

COC1CC(=N)C1
1. C=C=N.C=COC; barrier 237 kJ/mol, ΔE = 109 kJ/mol  (retro-[2+2] cycloaddition)
2. C=[O+][CH-]CC(C)=N; barrier 314 kJ/mol, ΔE = 186 kJ/mol
3. COC1C=C(N)C1; barrier 341 kJ/mol, ΔE = 16 kJ/mol  ([1,3] hydrogen shift)
4. COC(C)CC#N; barrier 346 kJ/mol, ΔE = -95 kJ/mol
5. C=CCC(=N)OC; barrier 354 kJ/mol, ΔE = -67 kJ/mol